Easiest reactions found, calculated (gas phase, no zero-point energy; relative to separate molecules; products apart, ions in contact; closed-shell steps only; machine-learned potential)

# Br.CS(=O)(=O)CN=C=S

| product | reaction energy (kJ/mol) | barrier (kJ/mol) |
|---|---|---|
| CS(=O)(=O)CNC(=S)Br | -54 ± 3 | 82 ± 3 |


# CC1(C(N)(N)Cl)CO1

| product | reaction energy (kJ/mol) | barrier (kJ/mol) |
|---|---|---|
| CC1(C(N)=[NH2+])CO1.[Cl-] | -46 ± 2 | 30 ± 2 |
| CC1(C(=N)N)CO1.Cl | +30 ± 2 | 232 ± 2 |
| C=C(CO)C(N)(N)Cl | -25 ± 2 | 275 ± 2 |
| CC(=O)CC(N)(N)Cl | -103 ± 2 | 277 ± 9 |


# C=C=C1COC1(C)C(C)(O)O

| product | reaction energy (kJ/mol) | barrier (kJ/mol) |
|---|---|---|
| C=C=C1COC1(C)C(C)=O.O | +45 ± 2 | 189 ± 2 |
| C=C(OCC#CC)C(C)(O)O | +7 ± 2 | 245 ± 2 |
| C=C=C(CO)C(=C)C(C)(O)O | -24 ± 2 | 257 ± 2 |
| C=C=C=C(C)C(C)(O)O.C=O | +90 ± 2 | 285 ± 9 |
| C=C=C=C.CC(=O)C(C)(O)O | +49 ± 2 | 304 ± 2 |
| CC1=C2CO[C@]2(C)[C@@](C)(O)O1 | -30 ± 2 | 329 ± 2 |
| C.C=C=C1COC1(C)C(=O)O | +10 ± 2 | 345 ± 2 |


# CBC.CC(=O)CCN=C=S

| product | reaction energy (kJ/mol) | barrier (kJ/mol) |
|---|---|---|
| CB(C)OC(C)CCN=C=S | -227 ± 3 | 23 ± 3 |
| CB(C)S/C=N/CCC(C)=O | -128 ± 3 | 41 ± 3 |
| C=C/C(C)=[O+]/[BH-](C)C.N#CS | +78 ± 3 | 180 ± 3 |
| C[BH-](C)SC1=[NH+]CC=C(C)O1 | -25 ± 3 | 271 ± 3 |


# CP(C)C.N#CCCN=C=S

| product | reaction energy (kJ/mol) | barrier (kJ/mol) |
|---|---|---|
| CP(C)C/C(S)=N\CCC#N | -24 ± 3 | 311 ± 3 |
| CP(C)CC(=N)CCN=C=S | -38 ± 3 | 388 ± 3 |


# CN.S=C=NCC1CO1

| product | reaction energy (kJ/mol) | barrier (kJ/mol) |
|---|---|---|
| C[NH2+]/C([S-])=N/CC1CO1 | +3 ± 3 | 43 ± 3 |


# C[S+]1COCO1

| product | reaction energy (kJ/mol) | barrier (kJ/mol) |
|---|---|---|
| C=[S+]COCO | +27 ± 2 | 257 ± 2 |
| CSCOC=[OH+] | -62 ± 2 | 279 ± 2 |
| C=[S+]COC=O.[H][H] | +103 ± 2 | 282 ± 2 |
| C/[S+]=C/OCO | -58 ± 2 | 325 ± 2 |
| C=[S+]C.O=CO | -19 ± 2 | 342 ± 2 |
| CSC[OH+]C=O | +61 ± 2 | 377 ± 2 |


# C=C/C=C/OC.S=C=NCCl

| product | reaction energy (kJ/mol) | barrier (kJ/mol) |
|---|---|---|
| CO/C=C/C(C)C(=S)/N=C\Cl | -49 ± 3 | 150 ± 3 |
| C/C=C\[C@H](OC)[C@@H](Cl)N=C=S | -84 ± 3 | 198 ± 9 |


# CN=C=S.[SiH4]

| product | reaction energy (kJ/mol) | barrier (kJ/mol) |
|---|---|---|
| CN([SiH3])C=S | -130 ± 1 | 152 ± 2 |
| C/N=C/S[SiH3] | -97 ± 1 | 172 ± 1 |
| C/N=C(\[SiH3])S | -22 ± 1 | 277 ± 2 |
| [H][H].[SiH3]CN=C=S | +32 ± 1 | 338 ± 2 |


# CO/N=C/C1(C)CS1

| product | reaction energy (kJ/mol) | barrier (kJ/mol) |
|---|---|---|
| CON=C=C(C)CS | +82 ± 2 | 218 ± 2 |
| CON/C=C(/C)C=S | +26 ± 2 | 248 ± 9 |


# C#CCN=C=S.c1ccoc1

| product | reaction energy (kJ/mol) | barrier (kJ/mol) |
|---|---|---|
| S=C=NCC1=C[C@H]2C=C[C@@H]1O2 | -67 ± 3 | 106 ± 3 |
| C#CC/N=C1/S[C@H]2C=C[C@@H]1O2 | +26 ± 3 | 115 ± 3 |
| C#CCN1C(=S)[C@H]2C=C[C@@H]1O2 | +8 ± 3 | 118 ± 3 |
| S=C=NC=C=CC1C=COC1 | -40 ± 3 | 172 ± 3 |


# C/C(=C/S)N(O)S

| product | reaction energy (kJ/mol) | barrier (kJ/mol) |
|---|---|---|
| C/C(C=S)=N\S.O | -142 ± 2 | 97 ± 2 |
| C/C(C=S)=N/S.O | -125 ± 2 | 115 ± 2 |
| C/C(=N\S)C(O)S | -186 ± 2 | 148 ± 9 |
| C/C(=C/S)N=S.O | -86 ± 9 | 193 ± 2 |
| C/C(CS)=[N+](/O)[S-] | -44 ± 2 | 211 ± 2 |